Calculated start, saddle point and product (electronic energies, gas phase; ±0.03 eV)

C=NC1=C=CC(C(C)=O)CC1 → CC(=O)C1C=C2CN=C2CC1 (ring closure (ring of 4))

Start (Å)
C 3.62 -1.49 0.20
N 2.98 -0.38 0.30
C 1.65 -0.44 0.67
C 0.74 -1.31 0.19
C -0.52 -1.06 -0.14
C -0.81 0.43 -0.26
C -2.27 0.67 -0.58
C -2.67 0.45 -2.02
O -3.07 0.99 0.27
C -0.38 1.02 1.10
C 1.08 0.71 1.49
H 3.17 -2.44 0.49
H 4.63 -1.47 -0.19
H -1.33 -1.78 -0.07
H -0.20 0.85 -1.07
H -2.26 -0.48 -2.39
H -3.75 0.45 -2.11
H -2.25 1.25 -2.63
H -1.07 0.62 1.85
H -0.53 2.10 1.09
H 1.73 1.56 1.26
H 1.16 0.53 2.56

Saddle point (Å), 0.63 eV above the start
C 3.09 -1.72 0.13
N 2.98 -0.43 0.51
C 1.73 -0.26 0.87
C 0.91 -1.24 0.26
C -0.26 -0.98 -0.30
C -0.70 0.49 -0.22
C -2.17 0.62 -0.55
C -2.54 0.38 -2.00
O -3.00 0.89 0.28
C -0.37 1.04 1.18
C 1.12 0.92 1.56
H 2.82 -2.51 0.81
H 3.75 -1.97 -0.69
H -0.90 -1.73 -0.75
H -0.15 1.05 -0.98
H -2.11 -0.54 -2.37
H -3.62 0.36 -2.10
H -2.13 1.19 -2.60
H -0.99 0.50 1.89
H -0.68 2.09 1.23
H 1.69 1.79 1.24
H 1.22 0.85 2.64

Product (Å), -1.23 eV from the start
C 2.42 -1.90 0.36
N 2.90 -0.80 1.29
C 1.86 -0.08 0.98
C 1.23 -1.00 0.06
C 0.09 -0.77 -0.59
C -0.59 0.56 -0.30
C -2.11 0.43 -0.43
C -2.64 0.15 -1.82
O -2.84 0.56 0.52
C -0.22 1.14 1.07
C 1.30 1.25 1.32
H 2.20 -2.82 0.89
H 3.11 -2.09 -0.46
H -0.34 -1.46 -1.31
H -0.29 1.26 -1.09
H -2.26 -0.80 -2.20
H -3.73 0.11 -1.78
H -2.32 0.93 -2.50
H -0.66 0.49 1.83
H -0.69 2.11 1.19
H 1.74 2.00 0.66
H 1.51 1.54 2.34

Bond lengths, start to saddle to product (Å; atoms in order): C1–C4 2.88, 2.23, 1.53